Calculated reaction path (gas phase, electronic energies; ±0.5 kcal/mol)

CC(=O)/C=C(\[O-])CCC(C)=O → CC(=O)C/C=C(\[O-])CC(C)=O ([1,3] hydrogen shift)

22
reactant, positions in Å
C -2.95 0.58 -1.12
C -2.32 -0.80 -1.24
O -2.82 -1.61 -2.04
C -1.18 -1.11 -0.44
C -0.56 -0.26 0.49
O -0.83 0.93 0.77
C 0.60 -0.90 1.28
C 1.72 0.09 1.60
C 2.64 0.37 0.44
C 2.01 0.81 -0.85
O 3.85 0.26 0.54
H -2.25 1.34 -1.46
H -3.17 0.82 -0.08
H -3.86 0.59 -1.73
H -0.79 -2.11 -0.56
H 0.99 -1.78 0.76
H 0.19 -1.25 2.22
H 1.23 1.03 1.86
H 2.34 -0.25 2.43
H 1.29 1.60 -0.66
H 1.43 -0.02 -1.27
H 2.78 1.12 -1.55

22
transition state, 67 kcal/mol above the reactant
C -2.28 0.09 -1.79
C -2.19 -1.32 -1.22
O -2.82 -2.23 -1.79
C -1.32 -1.54 -0.11
C -0.76 -0.45 0.77
O -1.23 0.67 0.94
C 0.62 -0.84 1.06
C 1.54 0.17 1.73
C 2.48 0.77 0.71
C 1.85 1.65 -0.34
O 3.68 0.57 0.73
H -1.29 0.47 -2.02
H -2.71 0.76 -1.05
H -2.89 0.06 -2.69
H -1.38 -2.53 0.35
H 0.15 -1.33 -0.26
H 0.74 -1.87 1.39
H 0.91 0.98 2.13
H 2.14 -0.26 2.53
H 1.74 2.65 0.09
H 0.85 1.30 -0.60
H 2.49 1.70 -1.21

22
product, +12 kcal/mol relative to the reactant
C -1.22 -0.27 -2.13
C -1.89 -1.40 -1.40
O -2.89 -1.94 -1.84
C -1.24 -1.85 -0.11
C -0.62 -0.70 0.68
O -1.41 0.26 0.97
C 0.71 -0.80 1.02
C 1.38 0.27 1.83
C 2.05 1.22 0.87
C 1.12 2.14 0.11
O 3.26 1.25 0.68
H -0.15 -0.44 -2.19
H -1.37 0.63 -1.54
H -1.66 -0.16 -3.12
H -2.00 -2.35 0.48
H -0.47 -2.59 -0.39
H 1.30 -1.64 0.68
H 0.61 0.80 2.39
H 2.14 -0.13 2.51
H 1.07 3.08 0.67
H 0.11 1.72 0.08
H 1.52 2.35 -0.88

Changing bonds at start, saddle and product (Å; atoms numbered as listed): C7–H16 1.09, 1.49, 2.56; C4–H16 2.57, 1.49, 1.10


CC(=C=O)N1CS1 → CC1=NCSC1=O ([1,3] shift of a group)

12
reactant, positions in Å
C 1.22 -0.83 -1.10
C 0.16 0.01 -0.47
C -1.03 0.18 -1.04
O -2.05 0.39 -1.56
N 0.46 0.62 0.78
C -0.66 0.99 1.60
S 0.17 -0.46 2.23
H 2.14 -0.24 -1.21
H 1.44 -1.69 -0.46
H 0.92 -1.19 -2.08
H -0.52 1.90 2.17
H -1.66 0.83 1.21

12
transition state, 15 kcal/mol above the reactant
C 1.29 -0.55 -1.30
C 0.24 0.01 -0.38
C -1.05 -0.48 -0.53
O -2.07 -0.86 -0.91
N 0.55 0.70 0.70
C -0.58 1.05 1.52
S -0.71 -0.54 2.35
H 2.13 0.15 -1.31
H 1.64 -1.51 -0.93
H 0.92 -0.67 -2.31
H -0.29 1.83 2.22
H -1.47 1.35 0.96

12
product, -61 kcal/mol relative to the reactant
C 1.17 -0.45 -1.37
C 0.29 -0.03 -0.25
C -0.82 -0.96 0.18
O -1.05 -2.04 -0.31
N 0.40 1.07 0.37
C -0.59 1.26 1.40
S -1.69 -0.18 1.50
H 1.98 0.26 -1.50
H 1.57 -1.45 -1.18
H 0.59 -0.52 -2.29
H -0.09 1.40 2.36
H -1.17 2.15 1.18

Changing bonds at start, saddle and product (Å; atoms numbered as listed): N5–S7 1.83, 2.41, 2.69; C3–S7 3.54, 2.90, 1.77